Calculated reactions and barriers (gas phase, no zero-point energy; reactants and products apart; closed-shell steps only; ±0.6 kcal/mol)

CC1C[C:1]2=C1[NH:2][O:3][CH2:4]2 → C[C@@H]1C[C@H:1]([CH:4]=[O:3])C1=[NH:2] (rearrangement): broken N2–O3, C4–H5; formed C1–H5; Ea = 21.5 kcal/mol   ΔE -60.9 kcal/mol

CC1C[C:1]2=C1[NH:2][O:3][CH2:4]2 → C[C@@H]1C[C@@H:1]([CH:4]=[O:3])C1=[NH:2] (rearrangement): broken N2–O3, C4–H5; formed C1–H5; Ea = 21.7 kcal/mol   ΔE -61.1 kcal/mol

C[CH:1]1C[C:2]2=[C:3]1NOC2 → C[C@@H:1]1C[C@:2]12CON[C:3]2 ([1,2] shift of a group): broken C1–C3; formed C1–C2; Ea = 33.4 kcal/mol   ΔE +2.1 kcal/mol


CN1N[CH:2]1N=[CH2:1].NS[C:4](NO)=[CH2:3] → CN1N/[C:2]1=N\[CH2:1][C:4](NO)(SN)[CH3:3] (addition): broken C2–H5; formed C1–C4, H5–C3; Ea = 41.1 kcal/mol   ΔE -23.6 kcal/mol


CSB1[O:1][CH:2]1C.ClC#C[CH2:4]S[OH:3] → CSB([OH:1])[CH2:2]C.ClC#C[CH:4]=S=[O:3] (exchange): broken O1–C2, O3–H5, C4–H6; formed O1–H5, C2–H6; Ea = 29.9 kcal/mol   ΔE -34.0 kcal/mol


F[CH:2](C=[CH2:1])[C:3](=S)C#[C:4]F → F/[CH:2]=C\[CH2:1][C:4](F)=C=[C:3]=S ([3,3] sigmatropic shift): broken C2–C3; formed C1–C4; Ea = 25.8 kcal/mol   ΔE -24.2 kcal/mol

C=CC(F)[C:1](C#[C:3]F)=[S:2] → C=CC(F)[C:1]#C[C:3](F)=[S:2] ([1,3] shift of a group): broken C1–S2; formed S2–C3; Ea = 47.3 kcal/mol   ΔE -18.8 kcal/mol